Loss of hydrogen bromide, calculated (gas phase, no zero-point energy; products apart; closed-shell steps only; machine-learned potential, ±0.6 kcal/mol)

barrier, reaction energy in kcal/mol
S=C(Br)C1CO1 → Br.S=C=C1CO1: 53, 40
C/C=C(/C)C1(Br)CS1 → Br.C=C/C(C)=C1\CS1: 37, 21
C/N=N\CBr → Br.C1CN=N1: 72, 13
CC(N)(Br)C#N → Br.C=C(N)C#N: 75, 17
C/C(Br)=C/O → Br.CC=C=O: 73, 15
COC(=O)CC(N)(Br)C#N → Br.COC(=O)CC(=N)C#N: 32, 18
C=C(CO)/N=C\Br → Br.C=C1COC=N1: 30, -3
C[C@@H](Br)[C@@H](C)CCBr → Br.C=CC(C)CCBr: 53, 23
CNC(=C=N)C(C)(Br)C=N → Br.CN/C(C#N)=C(/C)C=N: 27, -19
C=C=C(CCC)C(N)Br → Br.C#C/C(=C/N)CCC: 26, 19